Computed reactions and their energies (gas phase, no zero-point energy; reactants and products apart; machine-learned potential)

{"reactant": "F.N=CCCc1ccccc1", "reactions_ev": [{"product": "NC(F)CCc1ccccc1", "reaction_energy": -0.74, "error": 0.03, "type": "addition"}, {"product": "N=CCCC1=CC=CCC1F", "reaction_energy": 0.89, "error": 0.03, "type": "addition"}, {"product": "N=CCCC1=CCC(F)C=C1", "reaction_energy": 0.89, "error": 0.03, "type": "addition"}, {"product": "N=CCC[C@H]1C=CC=C[C@@H]1F", "reaction_energy": 1.01, "error": 0.03, "type": "addition"}]}


{"reactant": "CC(=N)[N+](=O)[O-].F", "reactions_ev": [{"product": "CC(=N)F.O=NO", "reaction_energy": -0.17, "error": 0.02}, {"product": "CC(=N)N=O.OF", "reaction_energy": 3.45, "error": 0.09}]}


{"reactant": "CC(=O)CCC=N.F", "reactions_ev": [{"product": "CC(=O)CCC(N)F", "reaction_energy": -0.68, "error": 0.02, "type": "addition"}, {"product": "CC(O)(F)CCC=N", "reaction_energy": -0.52, "error": 0.02, "type": "addition"}, {"product": "CC(=O)F.CCC=N", "reaction_energy": -0.08, "error": 0.02}, {"product": "C.N=CCCC(=O)F", "reaction_energy": -0.16, "error": 0.02}, {"product": "CCC(C)=O.N=CF", "reaction_energy": 0.24, "error": 0.02}]}


{"reactant": "COCC=N.F", "reactions_ev": [{"product": "COCC(N)F", "reaction_energy": -0.75, "error": 0.02, "type": "addition"}, {"product": "CO.N=CCF", "reaction_energy": 0.19, "error": 0.02}, {"product": "CF.N=CCO", "reaction_energy": 0.02, "error": 0.02}]}